Loss of acetaldehyde: 6 computed examples (gas phase, electronic energies; products apart; closed-shell steps only; ±0.03 eV)

barrier, reaction energy in eV
- C=N[C@@H](C(=C)Br)[C@H](C)O → C=C(Br)/C=N/C.CC=O: 2.07, 0.63
- CC(=O)C(=C=O)C(C)O → CC(=O)C=C=O.CC=O: 2.86, 0.72
- CCOC(F)(Cl)/C=N\N → CC=O.NN/C=C(\F)Cl: 3.00, 1.10
- CCOC(F)(Cl)/C=N\N → CC=O.NN/C=C(/F)Cl: 3.16, 1.10
- COP(C)C(C)O → CC=O.COPC: 3.58, 0.84
- C[C@H](C(=N)Cl)[C@@H](C)O → CC=O.CCC(=N)Cl: 3.99, 0.72